Calculated reaction energies (gas phase, no zero-point energy; products apart; from a machine-learned potential, ±0.6 kcal/mol)

reaction, reaction energy (kcal/mol)
CC1(OC(=O)F)CC1 -> C=C1CC1.O=C(O)F | 28
CC1(OC(=O)F)CC1 -> C=C(C)COC(=O)F | -6
CC1(OC(=O)F)CC1 -> CC1=CC1.O=C(O)F | 40
CC1(OC(=O)F)CC1 -> CC(=O)CCC(=O)F | -21